Isomers by computed energy, kJ/mol (gas phase, no zero-point energy; best shapes found; ±3 kJ/mol)

| isomer | energy |
|---|---|
| OB(O)Oc1ccncc1 | 0 |
| O=c1ccn(B(O)O)cc1 | 43 |
| O=C1C=CN=CC1B(O)O | 152 |
| OB(O)N1C=C=C(O)C=C1 | 227 |

---

| isomer | energy |
|---|---|
| CCN(C=O)COC(F)(F)F | 0 |
| O=CCCNCOC(F)(F)F | 61 |
| OC1CCN1COC(F)(F)F | 110 |
| CCN1[C@H](O)[C@H]1OC(F)(F)F | 146 |

---

| isomer | energy |
|---|---|
| C/C=C1/SC1(CF)OC(C)=O | 0 |
| CC(=O)OC(C)=C=C(S)CF | 42 |
| CC#CC(S)(CF)OC(C)=O | 48 |

---

| isomer | energy |
|---|---|
| C/C=C(\CC)C(=S)Cl | 0 |
| CCC1=C(Cl)SC1C | 16 |
| C=C/C(CC)=C(\S)Cl | 29 |
| CCC1(C(=S)Cl)CC1 | 35 |

---

| isomer | energy |
|---|---|
| C[C@H](Cl)[C@](N)(O)CNC=O | 0 |
| C[C@H](Cl)[C@@](N)(CN)OC=O | 34 |
| NC[C@@](N)(O)[C@@H](Cl)CC=O | 66 |

---

| isomer | energy |
|---|---|
| O=CC#CC1PCCS1 | 0 |
| O=CC=C=CPCC=S | 41 |
| OC=C=C1C2SCCP12 | 46 |
| O=CC#C/C=P\CCS | 52 |
| C1=C=CSCCPOC=1 | 53 |
| O=CC#C/C=P/CCS | 66 |
| O=C=C=C=CPCCS | 73 |
| O=CC=C=CSCC=P | 74 |
| O=C=C=C=CSCCP | 100 |